Computed reactions, easiest found (electronic energies, gas phase; reactants and products apart; closed-shell steps only; ±0.8 kcal/mol)

C[C@@H](F)C(C)(C)[C@@H]1CNCO1
1. C=NC[C@H](O)C(C)(C)[C@@H](C)F; barrier 60.3 kcal/mol; ΔE 6.5 kcal/mol
2. CNCC(=O)C(C)(C)C(C)F; barrier 69.3 kcal/mol; ΔE -0.6 kcal/mol
3. CC(F)C(C)(C)[C-]1C[NH2+]CO1; barrier 84.1 kcal/mol; ΔE 71.8 kcal/mol
4. C=C(C)C(C)F.[CH-]1CNC[OH+]1; barrier 104.0 kcal/mol; ΔE 110.5 kcal/mol

C[SiH2]C(=O)C(=N)N=N
1. C[SiH2]C(O)=C=N.N#N; barrier 18.7 kcal/mol; ΔE -37.0 kcal/mol

COC(C)(/C=C(\Cl)CO)ON
1. CO/C(C)=C/C(Cl)CO.N=O; barrier 52.4 kcal/mol; ΔE 26.6 kcal/mol
2. C/C(=C/C(Cl)CO)ON.C=O; barrier 59.1 kcal/mol; ΔE 13.7 kcal/mol
3. C=C(/C=C(\Cl)CO)OC.NO; barrier 64.7 kcal/mol; ΔE 18.4 kcal/mol

CCOC(N)(C=O)OC
1. CCO.COC(=N)C=O; barrier 51.0 kcal/mol; ΔE 8.9 kcal/mol
2. CC=O.CO/C(N)=C/O; barrier 51.8 kcal/mol; ΔE 17.3 kcal/mol
3. CCOC(=N)C=O.CO; barrier 54.5 kcal/mol; ΔE 9.4 kcal/mol
4. CCO[C@@]1(OC)N[C@H]1O; barrier 65.7 kcal/mol; ΔE 18.0 kcal/mol
5. CCO.CO[C]N.[C-]#[O+]; barrier 66.5 kcal/mol; ΔE 36.3 kcal/mol

C=NC(=N)NC.SCCCCl
1. CNC(=N)NCSCCCCl; barrier 39.4 kcal/mol; ΔE -21.2 kcal/mol
2. CN/C(N)=N/CC(S)CCCl; barrier 51.4 kcal/mol; ΔE -25.8 kcal/mol
3. CN/C(N)=N/CC(Cl)CCS; barrier 53.6 kcal/mol; ΔE -27.3 kcal/mol
4. CN/C(N)=N/CC(CS)CCl; barrier 54.1 kcal/mol; ΔE -24.6 kcal/mol

C1CSSS1.C[n+]1[c-]ccs1
1. CN1SC=CC12CCSSS2; barrier 44.2 kcal/mol; ΔE -36.6 kcal/mol

CC(O)(CN=O)OC/C=N/N
1. C=NO.CC(=O)OC/C=N/N; barrier 26.5 kcal/mol; ΔE -15.3 kcal/mol
2. CC(=O)/C=N\O.N/N=C/CO; barrier 50.3 kcal/mol; ΔE -4.6 kcal/mol
3. CC(O)(CN=O)OCC#N.N; barrier 61.3 kcal/mol; ΔE -14.7 kcal/mol
4. CC(O)(/C=N\O)OC/C=N/N; barrier 68.4 kcal/mol; ΔE -11.9 kcal/mol
5. CC(O)(CN=O)O/C=C/NN; barrier 68.8 kcal/mol; ΔE 12.2 kcal/mol
6. C=C(CN=O)OC/C=N/N.O; barrier 70.2 kcal/mol; ΔE 19.5 kcal/mol

CC/C=C(\C)NO
1. CCC/C(C)=N/O; barrier 52.6 kcal/mol; ΔE -15.5 kcal/mol
2. CC/C=C(/O)NC; barrier 98.9 kcal/mol; ΔE -30.8 kcal/mol
3. C.CCC=C=NO; barrier 103.4 kcal/mol; ΔE 24.4 kcal/mol